Calculated relative energies of isomers, kJ/mol (gas phase, electronic energies; best shapes found; ±1.9 kJ/mol)

| isomer | energy |
|---|---|
| C=C(C#CC)C(C)O | 0 |
| CC#C[C@]1(C)C[C@H]1O | 43 |
| CC#C[C@]1(C)O[C@H]1C | 47 |
| CC1=C=C(C)C(C)O1 | 83 |

---

| isomer | energy |
|---|---|
| CO[C@H]1NCC[C@@H]1N | 0 |
| CO/C=N/CCCN | 20 |
| C=N[C@H](OC)[C@H](C)N | 53 |
| CCNC(C=N)OC | 55 |